Computed reactions, easiest found (electronic energies, gas phase; reactants and products apart; closed-shell steps only; machine-learned potential)

Reactions of N=Cc1ccc(C(F)(F)F)cc1

| product | barrier (eV) | reaction energy (eV) | kind |
|---|---|---|---|
| N=C=C1C=CC(C(F)(F)F)C=C1 | 4.44 ± 0.04 | 1.50 ± 0.04 | [1,5] hydrogen shift |
| N=CC1(F)C=CC(=C(F)F)C=C1 | 4.54 ± 0.04 | 1.97 ± 0.04 | [1,5] shift of a group |
| C#N.FC(F)(F)c1ccccc1 | 4.65 ± 0.09 | 0.53 ± 0.04 | loss of hydrogen cyanide |

Reactions of C1=CCC=C1.N=CCC(=O)O

| product | barrier (eV) | reaction energy (eV) | kind |
|---|---|---|---|
| NC(CC(=O)O)C1C=CC=C1 | 0.98 ± 0.03 | -0.85 ± 0.03 | addition |

Reactions of COC(=O)C=N.Nc1ccccc1

| product | barrier (eV) | reaction energy (eV) | kind |
|---|---|---|---|
| COC(=O)[C@@H]1N[C@H]2C=C[C@@H]1C=C2N | 1.49 ± 0.04 | 0.48 ± 0.04 | [4+2] cycloaddition |

Reactions of C/C(=C\C(C)S)CBr

| product | barrier (eV) | reaction energy (eV) | kind |
|---|---|---|---|
| C=C(/C=C/C)CBr.S | 2.15 ± 0.03 | 0.82 ± 0.02 | loss of hydrogen sulfide |
| Br.C=C(C)/C=C(/C)S | 2.31 ± 0.03 | 0.74 ± 0.03 | loss of hydrogen bromide |
| C[C@@H]1C[C@](C)(CBr)S1 | 2.36 ± 0.09 | -0.22 ± 0.02 |  |
| C=C(/C=C\C)CBr.S | 2.54 ± 0.03 | 0.96 ± 0.02 | loss of hydrogen sulfide |
| C[C@@H](CBr)[C@@H]1S[C@@H]1C | 2.68 ± 0.02 | -0.14 ± 0.02 |  |
| C/C=C/C(C)=C\Br.S | 2.76 ± 0.03 | 0.78 ± 0.02 | loss of hydrogen sulfide |
| C/C=C\C(C)=C\Br.S | 2.94 ± 0.03 | 0.97 ± 0.02 | loss of hydrogen sulfide |

Reactions of N#CC1=NC1=N.N=CC1(S)NO1

| product | barrier (eV) | reaction energy (eV) | kind |
|---|---|---|---|
| N#CC1=NC/1=N/[C@@H](N)[C@]1(S)NO1 | 1.84 ± 0.04 | -0.78 ± 0.04 | addition |

Reactions of C=C(N)/C=[N+](N)\C(C#N)=C(\[O-])F

| product | barrier (eV) | reaction energy (eV) | kind |
|---|---|---|---|
| C=C=N.[CH]N(N)C(C#N)C(=O)F | 3.00 ± 0.04 | 2.70 ± 0.04 |  |